Isomers by computed energy, kcal/mol (gas phase, electronic energies; best shapes found; ±0.6 kcal/mol)

CSC1=C(Cl)C(Cl)CO1 < CSC(Cl)=C=C(Cl)CO < CSC(Cl)C1=C(Cl)CO1 < CS[C]/C(Cl)=C(/Cl)CO
0.0, 26.7, 28.3, 49.0